Calculated reactions, lowest barriers found (gas phase, electronic energies; relative to separate molecules; closed-shell steps only)

CC(Br)=C=O.CCS/C=C\Cl

| product | barrier (kJ/mol) | reaction energy (kJ/mol) |
|---|---|---|
| C=C(Br)C(=O)C(Cl)CSCC | 159 ± 3 | -123 ± 3 |
| C=C(Br)C(=O)C(CCl)SCC | 160 ± 3 | -130 ± 3 |

N#CC1CC(N)=CCO1

| product | barrier (kJ/mol) | reaction energy (kJ/mol) |
|---|---|---|
| N#CC1CC(=N)CCO1 | 281 ± 3 | -4 ± 3 |
| NC1=C[C@H]2N[C][C@@H](C1)O2 | 299 ± 9 | 147 ± 3 |
| N=C1C[C@H]2OC[C@@H]1C2=N | 301 ± 3 | 42 ± 3 |
| C=C(N)C1COC=C=N1 | 311 ± 3 | 254 ± 3 |
| N#C/C=C/C(N)=C\CO | 312 ± 3 | 32 ± 3 |
| CC(C#N)OCC=C=N | 483 ± 3 | 103 ± 3 |

CNC(N)=C=C(C)C#N

| product | barrier (kJ/mol) | reaction energy (kJ/mol) |
|---|---|---|
| CNC(=N)/C=C(/C)C#N | 161 ± 3 | -100 ± 3 |
| C[N-]C(N)=C=C(C)C#[NH+] | 200 ± 3 | 199 ± 3 |
| C[NH2+]C([NH-])=C=C(C)C#N | 211 ± 3 | 134 ± 3 |
| C[N-]C([NH3+])=C=C(C)C#N | 212 ± 3 | 141 ± 3 |

CP(C)(=O)C[SiH3]

| product | barrier (kJ/mol) | reaction energy (kJ/mol) |
|---|---|---|
| C=P(C)(C)O[SiH3] | 93 ± 2 | 55 ± 2 |
| CP(C)(O)=C[SiH3] | 214 ± 2 | 114 ± 2 |
| C=P(C)(O)C[SiH3] | 242 ± 2 | 152 ± 2 |

C/C=C1\CCC(=O)C(=S)O1

| product | barrier (kJ/mol) | reaction energy (kJ/mol) |
|---|---|---|
| CC1C(=O)CCC(=O)C1=S | 219 ± 3 | -61 ± 3 |
| C=C1OC(C)C(=C)OC1=S | 240 ± 3 | 53 ± 3 |
| CC#CCCC(=O)C(=O)S | 250 ± 3 | 43 ± 3 |
| CC=C=CCC(=O)C(=O)S | 269 ± 3 | 55 ± 3 |
| C/C=C1\CC=C(O)C(=S)O1 | 290 ± 3 | -10 ± 3 |

CN1O[Si]1(C)O.NC1C=C1CBr

| product | barrier (kJ/mol) | reaction energy (kJ/mol) |
|---|---|---|
| C/[N+](=C/C(=C/N)CBr)[Si](C)([O-])O | 104 ± 9 | -461 ± 4 |